Isomers by computed energy, kJ/mol (gas phase, electronic energies; best shapes found; machine-learned potential)

C=C1C(=O)S[C@H](N)[C@@H]1C  0
C=C(C(=O)S)C(C)C=N  75 ± 3
C=C1[C@H](C)C=N[C@]1(O)S  81 ± 3
C=C(C(O)=S)C(C)C=N  83 ± 3
CC1C=[NH+]C/C1=C(/[O-])S  198 ± 3
C/C(=C(/[O-])S)C(C)C#[NH+]  248 ± 3
C[C@H]1C2=C(S)O[C@H]1NC2  288 ± 3

O=C1O[C@H](O)C[C@H]1O  0
O=C(O)C(O)/C=C/O  51 ± 1
O=C[C@H]1[C@@H](O)C1(O)O  166 ± 1
O=C[C@H]1[C@H](O)C1(O)O  177 ± 1
O/C=C/[C@]1(O)O[C@H]1O  182 ± 1

C=CC[Si@H](N)C[C@H](C)F  0
NC[Si@H]1CCC[C@H](F)C1  40 ± 3
C[C@H](F)C[Si@@H]1CCNC1  72 ± 3
C=C[Si@H](CN)C[C@H](C)F  116 ± 3
CC(F)C[Si]1(CN)CC1  150 ± 3
C[C@H](F)C[Si@H]1CN[C@H]1C  153 ± 3

C[BH2-][OH+]CC(=O)O  0
C[BH2-][O+]1CC1(O)O  123 ± 2
C[BH2-][OH+]C=C(O)O  125 ± 2

CCC1=NNC(C)C1  0
C=CCC(CC)N=N  108 ± 2
C=CCN/N=C/CC  117 ± 2

N[C@H]1C=C[C@@H](CF)CC1  0
CC/C(=C\C=C\N)CF  49 ± 3
CCC(/C=C\C=N)CF  60 ± 3
C=CC(CF)CCC=N  78 ± 3
C=CC(N)C/C=C/CF  95 ± 3

CCCC1OCCSS1  0
CCCC(=S)OCCS  23 ± 3
C=CSSC(O)CCC  38 ± 3
CC/C=C\SSCCO  43 ± 3
CCCC(S)OCC=S  102 ± 3
C=COC(CCC)[SH]=S  156 ± 3

Cl[C@H]1OCC[C@@]12CP2  0
PCC1=CCOC1Cl  6 ± 2
C=CC(Cl)(C=O)CP  36 ± 2

CN(P)/N=C/Cl  0
C[N+](=P)[N-]CCl  59 ± 2
C[NH+](P)/N=[C-]/Cl  186 ± 2

CC(C)(O)N(N)CC(=N)O  0
CC(C)(O)N(N)C/C=N\O  171 ± 3
CC1(C)OC(NO)CN1N  179 ± 3
CC(C)(O)N(N)C/C=[NH+]\[O-]  215 ± 3